Substituent effects on [R]CF with methylamine, calculated (gas phase, no zero-point energy; relative to separate molecules; closed-shell steps only; lowest routes found; machine-learned potential)

R = mercapto: CN.FCS → CNCS.F

barrier, kcal/mol
CN.CP(C)CF → CNCP(C)C.F: 57.9 ± 0.5
CN.FCS → CNCS.F: 52.3 ± 0.4
CN.NCCF → CNCCN.F: 60.5 ± 0.4
CF.CN → CNC.F: 62.9 ± 0.3
CN.FCC1CC1 → CNCC1CC1.F: 58.6 ± 0.5
CN.N#CCCF → CNCCC#N.F: 59.4 ± 0.6
CN.COCF → CNCOC.F: 48.7 ± 0.4